Calculated start, saddle point and product (gas phase, electronic energies; ±1.8 kJ/mol)

CSCC(O)Cl → CSCC=O.Cl (loss of hydrogen chloride)

Reactant (Å):
C 1.4 -1.3 1.0
S -0.4 -1.1 1.2
C -0.5 0.6 0.6
C -0.7 0.7 -0.9
O -1.9 0.2 -1.3
Cl -0.5 2.5 -1.4
H 1.7 -1.1 -0.0
H 1.7 -2.3 1.3
H 2.0 -0.6 1.6
H 0.3 1.2 1.0
H -1.4 1.0 1.1
H 0.2 0.2 -1.4
H -1.9 0.2 -2.2

Transition state (Å), 139 kJ/mol above it:
C 1.5 -1.2 1.1
S -0.3 -1.2 1.2
C -0.7 0.5 0.8
C -0.8 0.4 -0.7
O -1.9 0.5 -1.2
Cl -0.2 2.1 -2.6
H 1.8 -1.0 0.1
H 1.8 -2.2 1.3
H 1.9 -0.5 1.8
H 0.2 1.1 1.1
H -1.6 0.8 1.2
H 0.1 0.2 -1.3
H -1.7 0.8 -2.2

Product (Å), at 23 kJ/mol:
C 1.5 -1.2 1.1
S -0.3 -1.4 1.2
C -0.8 0.3 1.0
C -0.8 0.7 -0.5
O -1.8 1.1 -1.0
Cl -0.6 1.3 -3.9
H 1.8 -0.9 0.2
H 1.9 -2.2 1.3
H 1.9 -0.6 1.9
H -0.0 1.0 1.5
H -1.7 0.5 1.4
H 0.1 0.4 -1.0
H -1.3 1.3 -2.8

Changing bonds at start, saddle and product (Å; atoms numbered as listed): C4–Cl6 1.82, 2.61, 3.49; O5–H13 0.96, 1.01, 1.85; Cl6–H13 2.84, 2.07, 1.30